Calculated reactions, lowest barriers found (gas phase, no zero-point energy; reactants and products apart)

reaction, barrier, reaction energy (kcal/mol)
C=CC(P)CBr.O/C=C\C(F)=S >> O/C=C\C(F)SC/C=C(\P)CBr  35.5 ± 0.8  -7.5 ± 0.8
C=CC(P)CBr.O/C=C\C(F)=S >> C[C@@H]([C@H](C=O)C(F)=S)[C@@H](P)CBr  38.4 ± 0.8  -16.5 ± 0.8
C=CC(P)CBr.O/C=C\C(F)=S >> O=C[C@@H](CC[C@@H](P)CBr)C(F)=S  41.1 ± 0.8  -16.6 ± 0.8
C=CC(P)CBr.O/C=C\C(F)=S >> OCC(C/C=C(\P)CBr)C(F)=S  46.1 ± 0.8  -11.7 ± 0.8
C=CC(P)CBr.O/C=C\C(F)=S >> OC=C=C(F)SCCC(P)CBr  50.1 ± 0.8  13.7 ± 0.8
CC(S)NC=C(N)N >> CC([S-])[NH2+]C=C(N)N  32.8 ± 0.6  18.2 ± 0.6
CC(S)NC=C(N)N >> CC([S-])/[NH+]=C\C(N)N  39.4 ± 0.6  24.5 ± 0.6
CC(S)NC=C(N)N >> C=CS.N=CC(N)N  64.1 ± 0.6  26.3 ± 0.6
C=N[C@@]1(C)O[SiH2][C@H](Cl)C[C@@H]1C >> C#[N+][C-](C)[C@@H](C)C[C@@H](Cl)[SiH2]O  49.6 ± 0.8  34.0 ± 0.8
C=N[C@@]1(C)O[SiH2][C@H](Cl)C[C@@H]1C >> C=NC(=C)[C@@H](C)C[C@@H](Cl)[SiH2]O  51.0 ± 0.8  14.3 ± 0.8
C=N[C@@]1(C)O[SiH2][C@H](Cl)C[C@@H]1C >> C=CCC(Cl)[SiH2]O/C(C)=N/C  61.4 ± 0.8  10.9 ± 0.8
C=N[C@@]1(C)O[SiH2][C@H](Cl)C[C@@H]1C >> C=N[C@@]1(C)O[SiH]=CC[C@@H]1C.Cl  76.1 ± 2.1  39.6 ± 0.8
C=N[C@@]1(C)O[SiH2][C@H](Cl)C[C@@H]1C >> C=CCC(Cl)[SiH2]O/C(C)=N\C  76.2 ± 0.8  14.4 ± 0.8
NC1(NO)PCCN1CO >> C=O.NC1=NCCPN1.O  37.4 ± 0.8  -26.6 ± 0.7
NC1(NO)PCCN1CO >> N/C(N[O-])=[N+](/CO)CCP  44.3 ± 0.7  11.2 ± 0.7
NC1(NO)PCCN1CO >> NC1([N-]O)PCC[NH+]1CO  55.4 ± 0.7  51.5 ± 0.7
NC1(NO)PCCN1CO >> N=C(N)N(CO)CCPO  58.9 ± 0.7  -48.8 ± 0.7
NC1(NO)PCCN1CO >> N.OCN1CCP/C1=N/O  67.7 ± 0.7  0.0 ± 0.7